Calculated reaction energies (gas phase, no zero-point energy; reactants and products apart; closed-shell steps only; from a machine-learned potential, ±3 kJ/mol)

C=CC[C@@](N)(O)[C@H](C)F

| product | reaction energy (kJ/mol) |
|---|---|
| C=CC.CC(F)C(N)=O | -5 |
| C=CCC(=N)C(C)F.O | 60 |
| C=CCC(N)=O.CCF | 7 |


CC(C)=CPO.NC(CO)CCl

| product | reaction energy (kJ/mol) |
|---|---|
| CC(C)(CPO)NC(CO)CCl | -58 |
| CC(C)[C@@H](OC[C@H](N)CCl)PO | -49 |
| CC(C)(O)[C@@H](C[C@H](N)CCl)PO | -118 |


CO[C@@H](CSC)[C@@H](C)F

| product | reaction energy (kJ/mol) |
|---|---|
| C=CC(CSC)OC.F | 64 |
| C/C=C(/CSC)OC.F | 53 |
| CO.CSC/C=C(/C)F | 57 |
| CO[C@H](F)[C@H](C)CSC | -34 |
| CC[C@@H](F)[C@@H](O)CSC | -48 |


CC1(O)NC=CCO1

| product | reaction energy (kJ/mol) |
|---|---|
| C=CC=N.CC(=O)O | 20 |
| CC(=O)OCCC=N | -33 |
| CC(=O)OC/C=C\N | -41 |
| CC(=O)N/C=C\CO | -32 |
| CC1=NC=CCO1.O | 40 |
| C/C(O)=N/C=C\CO | 27 |
| C/C(O)=N\C=C/CO | 22 |


FC1=CC1(F)Cl.N/C=C1\OC1=O

| product | reaction energy (kJ/mol) |
|---|---|
| N=C[C@@]1([C@]2(F)C[C@@]2(F)Cl)OC1=O | -216 |
| NC=C=C/C(F)=C(\F)Cl.O=C=O | -344 |
| NC=C=C(F)/C=C(/F)Cl.O=C=O | -353 |
| O=C1O/C1=C\N[C@@]1(F)C[C@@]1(F)Cl | -171 |


CC1=C[C@@H](C)[C@@]1(C)N

| product | reaction energy (kJ/mol) |
|---|---|
| C/C=C\C(C)=C(/C)N | -38 |
| C/C=C/C(C)=C(/C)N | -44 |
| C[C@@H]1C[C@]2(C)N[C@]12C | 41 |
| CC/C=C(/C)C(C)=N | -44 |


CCC(CN=O)=C(C)C

| product | reaction energy (kJ/mol) |
|---|---|
| C=C(C)C1(CC)CN1O | 25 |


C#CNOC=O.N=C=C1C=NC1

| product | reaction energy (kJ/mol) |
|---|---|
| C#CNO[C@@H](O)[C@]1(C#N)C=NC1 | -123 |
| N=C(C=C=NOC=O)C1C=NC1 | -211 |
| N=C1C=C(NOC=O)N2C=C1C2 | -43 |


C=C=C(CCC)SCO

| product | reaction energy (kJ/mol) |
|---|---|
| C=CC(=S)CCC.C=O | 12 |
| CC#CCCC.OC=S | 27 |
| C=C=C(S)CCC.C=O | 85 |
| C=CC.CC#CSCO | 102 |
| CCCC1=C(C)OCS1 | -115 |
| C=S.CCCC#CCO | 123 |
| C=C1OCSC1CCC | -97 |


C=C(C)C(C)(F)OCC#N

| product | reaction energy (kJ/mol) |
|---|---|
| C=C(C)C(=C)OCC#N.F | 74 |
| C[C@@H]1CN=C=CO[C@@]1(C)F | 139 |
| C/C(F)=C(/C)CC#N.C=O | 64 |
| C=C(C)C(=C)F.N#CCO | 93 |


C1=CC12CO2.C=CONSC

| product | reaction energy (kJ/mol) |
|---|---|
| CSNO[C@@H]1C[C@H]2C=C2CO1 | -210 |
| CSNO/C=C\OCC1=CC1 | -120 |


C=C=CON(O)C(C)OC

| product | reaction energy (kJ/mol) |
|---|---|
| C=CC=O.COC(C)N=O | -124 |
| C=CC=O.CO/C(C)=N/O | -220 |
| COC(C)/[N+]([O-])=C(/C)C=O | -263 |
| C=C=CO.COC(C)N=O | -21 |
| C=C=CO/N=C(/C)OC.O | -107 |
| C=C=CON(O)C=C.CO | 104 |